Computed activation energies (gas phase, no zero-point energy; relative to separate molecules; closed-shell steps only; from a machine-learned potential)

**N/C(O)=C(/N)Cl.PCN1CC1Cl**

| product | barrier (kJ/mol) | kind |
|---|---|---|
| N[C@H](Cl)[C@](N)(O)PCN1C[C@@H]1Cl | 204 ± 4 | addition |

---

**C=C(C)/C(C)=C/SC**

| product | barrier (kJ/mol) | kind |
|---|---|---|
| C.C=C(C)C(=C)C=S | 299 ± 9 | loss of methane |
| CC(C)=C(C)C1CS1 | 312 ± 2 |  |

---

**C=C(SC)C(S)=C=O**

| product | barrier (kJ/mol) | kind |
|---|---|---|
| CSC1=C(S)C(=O)C1 | 90 ± 2 | ring closure (ring of 4) |
| CS/C(C)=C1/SC1=O | 139 ± 2 |  |
| C=C(SC)C1SC1=O | 202 ± 2 |  |
| C=[S+]C(=C)/C(S)=C/[O-] | 203 ± 9 | [1,5] hydrogen shift |
| C=C(SC)C(=S)C=O | 246 ± 9 | [1,3] hydrogen shift |

---

**CNN(C)C(C)(C)OO**

| product | barrier (kJ/mol) | kind |
|---|---|---|
| CNN(C)C(C)(C)[OH+][O-] | 217 ± 3 | [1,2] hydrogen shift |
| C=N.CNC(C)(C)OO | 285 ± 3 |  |

---

**C=C1CC=C(F)O1**

| product | barrier (kJ/mol) | kind |
|---|---|---|
| C=C1CC1C(=O)F | 252 ± 2 | [1,3] shift of a group |

---

**C=C=C(OC)OCC**

| product | barrier (kJ/mol) | kind |
|---|---|---|
| C=C.C=CC(=O)OC | 153 ± 1 | loss of ethylene |
| C=C[C-](OC)/[O+]=C/C | 169 ± 1 | [1,4] hydrogen shift |
| CC#COC.CC=O | 218 ± 1 | loss of acetaldehyde |
| C=O.CC#COCC | 221 ± 1 | loss of formaldehyde |
| C=C(CC)C(=O)OC | 232 ± 1 | [1,3] shift of a group |

---

**S=C1SCS1**

| product | barrier (kJ/mol) | kind |
|---|---|---|
| C=S.S=C=S | 208 ± 2 | retro-[2+2] cycloaddition |

---

**CN[C@H](C)[C@H](S)C(=O)C(O)=S**

| product | barrier (kJ/mol) | kind |
|---|---|---|
| CN[C@H](C)[C@@H]1S[C@@](O)(S)C1=O | 129 ± 3 |  |
| CN[C@H](C)[C@H](S)C(=O)C(=O)S | 152 ± 3 | [1,3] hydrogen shift |

---

**CS/C(CN)=C(\C)C(F)=S**

| product | barrier (kJ/mol) | kind |
|---|---|---|
| CSC(=C/N)/C(C)=C(/F)S | 118 ± 3 | [1,5] hydrogen shift |
| CS/C(=C\N)[C@]1(C)S[C@H]1F | 181 ± 3 |  |
| CS/C(CN)=C(\C)[C]SF | 204 ± 3 | [1,2] shift of a group |

---

**C=COC1(O)ON=C1O**

| product | barrier (kJ/mol) | kind |
|---|---|---|
| C=COC(=O)/C(O)=N\O | 130 ± 3 |  |
| CC=O.O=C1ON=C1O | 143 ± 3 | loss of acetaldehyde |
| C[C@H]1O[C@]2(O)ON1C2=O | 164 ± 3 |  |
| C=CO.O=C1ON=C1O | 183 ± 3 |  |
| O=CCN1OC(O)=C1O | 198 ± 3 | [3,3] sigmatropic shift |
| C=COC1(O)ONC1=O | 309 ± 3 |  |

---

**C/N=C1/SCCC=C1Cl**

| product | barrier (kJ/mol) | kind |
|---|---|---|
| C[N-]C1=C(Cl)CCC=[S+]1 | 272 ± 3 | hydrogen shift |

---

**CC1=CC[C@H](O)C[C@H]1CNN**

| product | barrier (kJ/mol) | kind |
|---|---|---|
| C=NN.CC1=CCC(O)CC1 | 209 ± 3 |  |
| C=C[C@H](C)[C@@H](CC=O)CNN | 259 ± 3 |  |
| C[C@@]12CC[C@@H](C[C@H]1CNN)O2 | 311 ± 3 |  |